[1,6] hydrogen shift, calculated barrier and reaction energy (electronic energies, gas phase; machine-learned potential, ±0.7 kcal/mol)

barrier, reaction energy in kcal/mol
CN(C=N)OC(O)Br | CN(C=[NH2+])OC([O-])Br | 4.7 | 2.5
CC#CSC(Cl)=C=CCl | C/C=[C-]/[S+]=C(/Cl)C#CCl | 47.0 | 36.0
COC1=C=NC(Cl)=CC1 | COC1=CCC(Cl)=N[C]1 | 48.3 | 5.5
COC1=NC=C(C)CN[C]1 | COC1=C=NCC(C)C=N1 | 54.7 | 12.4